Calculated start, saddle point and product (electronic energies, gas phase; ±0.7 kcal/mol)

CC(CN)(CO)N=N → C=C(C)CO.N.N#N

19
reactant, positions in Å
C -1.2 0.8 -0.1
C 0.1 0.1 0.3
C 0.8 -0.6 -0.9
N -0.1 -1.5 -1.6
C 1.1 1.1 0.9
O 0.6 1.7 2.1
N -0.1 -0.9 1.4
N -0.9 -1.8 1.2
H -1.9 0.0 -0.5
H -1.0 1.5 -1.0
H -1.6 1.4 0.7
H 1.3 0.1 -1.5
H 1.6 -1.2 -0.5
H 0.4 -2.1 -2.2
H -0.7 -0.9 -2.3
H 1.3 1.9 0.2
H 2.0 0.6 1.1
H 0.4 1.0 2.7
H -1.4 -1.8 0.3

19
transition state, 34.8 kcal/mol above the reactant
C -1.1 1.1 -0.3
C 0.1 0.3 0.1
C 0.7 -0.5 -0.9
N -0.3 -1.6 -1.3
C 1.1 1.1 0.9
O 0.6 1.6 2.1
N -0.4 -1.0 1.6
N -0.5 -2.1 1.2
H -1.9 0.5 -0.6
H -0.9 1.8 -1.1
H -1.5 1.7 0.6
H 1.0 -0.0 -1.9
H 1.6 -1.1 -0.5
H 0.0 -2.3 -1.9
H -1.2 -1.2 -1.6
H 1.5 2.0 0.4
H 2.0 0.4 1.1
H 0.2 0.8 2.5
H -0.5 -2.1 -0.2

19
product, -42.8 kcal/mol relative to the reactant
C -0.8 2.4 -1.9
C 0.1 1.4 -1.4
C 0.2 0.2 -2.0
N 0.7 -2.2 0.5
C 0.9 1.7 -0.2
O 0.1 2.1 0.9
N -0.8 -5.5 6.8
N -0.8 -6.1 5.8
H -1.4 2.1 -2.8
H -0.2 3.3 -2.3
H -1.5 2.8 -1.1
H -0.4 -0.1 -2.9
H 0.9 -0.6 -1.6
H 0.3 -3.0 -0.0
H -0.1 -1.5 0.6
H 1.5 2.6 -0.4
H 1.6 0.9 0.0
H -0.4 1.3 1.1
H 0.8 -2.6 1.5

Changing bonds at start, saddle and product (Å; atoms numbered as listed): C2–N7 1.50, 2.03, 10.77; C3–N4 1.46, 1.50, 3.50; N8–H19 1.04, 1.45, 5.80; N4–H19 2.30, 1.15, 1.01


NC1=CCC(O)OCC1(Cl)Cl → Cl.NC1=C(Cl)COC(O)C=C1 (loss of hydrogen chloride)

20
reactant, positions in Å
N 0.1 1.7 -2.0
C -0.1 0.8 -0.9
C -0.5 -0.5 -1.1
C -0.7 -1.6 -0.1
C 0.5 -1.7 0.8
O 1.7 -1.8 0.1
O 0.6 -0.6 1.8
C -0.2 0.5 1.6
C 0.2 1.4 0.4
Cl 1.9 1.8 0.5
Cl -0.8 2.9 0.6
H -0.3 1.4 -2.9
H -0.2 2.6 -1.8
H -0.7 -0.7 -2.2
H -0.7 -2.5 -0.7
H -1.6 -1.5 0.5
H 0.4 -2.6 1.4
H 1.8 -1.0 -0.4
H -1.3 0.3 1.5
H -0.1 1.1 2.5

20
transition state, 40.7 kcal/mol above the reactant
N 0.6 2.0 -1.9
C 0.4 1.0 -0.9
C -0.1 -0.3 -1.3
C -0.8 -1.2 -0.5
C -0.1 -1.7 0.8
O 0.3 -3.0 0.7
O 1.0 -0.9 1.1
C 0.7 0.4 1.5
C 0.4 1.3 0.4
Cl 0.4 3.0 0.9
Cl -2.4 0.9 0.9
H -0.1 2.0 -2.7
H 0.7 2.9 -1.6
H -0.2 -0.4 -2.4
H -1.2 -2.0 -1.0
H -1.6 -0.5 -0.1
H -0.8 -1.7 1.6
H 1.1 -3.0 0.0
H -0.1 0.4 2.3
H 1.6 0.8 2.0

20
product, 10.1 kcal/mol relative to the reactant
N 0.3 2.0 -1.9
C 0.3 1.1 -0.9
C -0.2 -0.2 -1.3
C -0.3 -1.4 -0.7
C 0.1 -1.7 0.7
O 0.4 -3.1 0.8
O 1.2 -0.9 1.1
C 0.8 0.4 1.5
C 0.7 1.3 0.4
Cl 1.1 3.0 0.8
Cl -3.0 0.6 0.9
H -0.4 1.9 -2.6
H 0.4 3.0 -1.5
H -0.5 -0.2 -2.4
H -0.8 -2.2 -1.2
H -2.2 0.2 -0.0
H -0.8 -1.6 1.4
H 1.2 -3.2 0.3
H -0.1 0.4 2.2
H 1.7 0.7 2.2

Bond lengths, start to saddle to product (Å; atoms in order): C4–H16 1.09, 1.20, 2.52; C9–Cl11 1.80, 2.80, 3.82; Cl11–H16 4.44, 1.83, 1.28